Isomers by computed energy, kcal/mol (electronic energies, gas phase; best shapes found; from a machine-learned potential, ±0.6 kcal/mol)

CCC1CP1C < CCC/C=P\C < CC/C=C\PC < CPCC1CC1
0.0, 4.2, 4.6, 11.9

C=CC(=S)CC(=O)[SiH3] < C=C1C(=S)CC1(O)[SiH3] < C=C=C(S)CC(=O)[SiH3] < C=C=C1CC(O)([SiH3])S1 < CC1=C(CC(=O)[SiH3])S1 < C#C[C@@]1(S)C[C@]1(O)[SiH3]
0.0, 11.5, 17.6, 20.3, 26.5, 34.7